Calculated barriers (gas phase, no zero-point energy; relative to separate molecules; machine-learned potential)

# O=C(O)CC1CC1.Oc1ccccc1
  OC(O)(CC1CC1)Oc1ccccc1   barrier 37.6 ± 0.6 kcal/mol  (addition)
  O=C(CC1CC1)OC1C=CC(O)=CC1   barrier 55.3 ± 0.6 kcal/mol  (addition)
  O=C(O)[C@H](C1CC1)[C@@H]1C=C[C@@H](O)C=C1   barrier 76.5 ± 0.6 kcal/mol  (addition)

# O=C(O)CBr.Oc1ccccc1
  O=C1C=CC=CC1C(O)(O)CBr   barrier 31.2 ± 0.9 kcal/mol  (addition)
  O=C(CBr)OC1C=CC=C(O)C1   barrier 46.1 ± 0.9 kcal/mol  (addition)
  O=C(CBr)OC1CC=CC=C1O   barrier 47.9 ± 0.9 kcal/mol  (addition)
  OC1=C[C@H]2C=C[C@@H]1[C@](O)(CBr)O2   barrier 51.6 ± 0.8 kcal/mol  ([4+2] cycloaddition)
  OC1=C[C@H]2C=C[C@@H]1[C@@](O)(CBr)O2   barrier 55.2 ± 0.9 kcal/mol  ([4+2] cycloaddition)

# O=C(O)CO.Oc1ccccc1
  O=C1C=CC=CC1C(O)(O)CO   barrier 34.2 ± 0.5 kcal/mol  (addition)
  OCC(O)(O)Oc1ccccc1   barrier 40.4 ± 0.5 kcal/mol  (addition)
  O.O=C(CO)Oc1ccccc1   barrier 44.6 ± 0.5 kcal/mol
  O=C(CO)OC1C=C(O)C=CC1   barrier 44.9 ± 0.5 kcal/mol  (addition)
  O=C(CO)OC1C=CC=C(O)C1   barrier 47.6 ± 0.6 kcal/mol  (addition)
  OC[C@]1(O)O[C@@]2(O)C=C[C@@H]1C=C2   barrier 48.1 ± 0.5 kcal/mol  ([4+2] cycloaddition)
  O=C(CO)O[C@H]1C=CC=C[C@@H]1O   barrier 60.6 ± 0.5 kcal/mol  (addition)

# O=C(O)COC(F)(F)F.Oc1ccccc1
  O=C(COC(F)(F)F)OC1C=C(O)C=CC1   barrier 43.0 ± 1.2 kcal/mol  (addition)
  O=C(COC(F)(F)F)OC1CC=CC=C1O   barrier 47.8 ± 1.1 kcal/mol  (addition)

# O=C(O)C[SiH3].Oc1ccccc1
  O=C1C=CC=CC1C(O)(O)C[SiH3]   barrier 36.4 ± 0.9 kcal/mol  (addition)
  O=C(O)C[SiH2]C1C=CCC=C1O   barrier 42.2 ± 0.9 kcal/mol  (addition)
  O=C(O)C[SiH2][C@@H]1C=C[C@@H](O)C=C1   barrier 48.0 ± 0.8 kcal/mol  (addition)
  OC1=C[C@H]2C=C[C@@H]1[C@@](O)(C[SiH3])O2   barrier 58.4 ± 0.8 kcal/mol  ([4+2] cycloaddition)
  O=C(O)[C@H]([SiH3])[C@@H]1C=CCC(O)=C1   barrier 69.5 ± 0.8 kcal/mol  (addition)

# CC(=O)CCC(=O)O.Oc1ccccc1
  CC(=O)CCC(O)(O)C1C=CC=CC1=O   barrier 43.8 ± 0.6 kcal/mol  (addition)
  CC(=O)CCC(=O)O[C@H]1C=CC=C[C@@H]1O   barrier 62.2 ± 0.6 kcal/mol  (addition)

# C=CCCC(=O)O.Oc1ccccc1
  O=C(O)CC[C@H]1C[C@@H]2C=C[C@H]1C=C2O   barrier 38.3 ± 0.6 kcal/mol  ([4+2] cycloaddition)
  C=CCCC(=O)O[C@H]1C=CC=C[C@@H]1O   barrier 61.5 ± 0.6 kcal/mol  (addition)
  C=CC[C@H](C(=O)O)[C@@H]1C=C[C@@H](O)C=C1   barrier 74.2 ± 0.6 kcal/mol  (addition)

# C=P.COc1ccc(CC(=O)O)cc1
  COc1ccc(CC(=O)OPC)cc1   barrier 12.6 ± 1.0 kcal/mol  (addition)
  COc1ccc(/C=C(/O)OPC)cc1   barrier 26.2 ± 1.0 kcal/mol  (addition)
  C=PO.COc1ccc(CC=O)cc1   barrier 53.4 ± 1.0 kcal/mol